[R]C(C)=C=O with phosphaethene (addition): calculated barriers for 5 substituents R (gas phase, electronic energies; relative to separate molecules; lowest routes found; from a machine-learned potential, ±0.7 kcal/mol)

R = tert-butyl: C=P.CC(=C=O)C(C)(C)C → C=PC(C)(C=O)C(C)(C)C

barrier, kcal/mol
C=P.CC(=C=O)C(C)(C)C → C=PC(C)(C=O)C(C)(C)C: 35.1
C=P.CC(=C=O)C(F)(F)F → C=PC(C)(C=O)C(F)(F)F: 28.2
C=P.CC(=C=O)Oc1ccccc1 → C=PC(C)(C=O)Oc1ccccc1: 18.1
C=P.CC(=C=O)c1ccco1 → C=PC(C)(C=O)c1ccco1: 25.0
C=P.CC(Br)=C=O → C=PC(C)(Br)C=O: 22.4